Computed reactions, easiest found (electronic energies, gas phase; reactants and products apart; closed-shell steps only)

Reactant: OCC(F)C(=S)/C=C1\CS1
Product: OCC(F)C1=CC(=S)CS1
Barrier: 11.1 ± 0.7 kcal/mol
Reaction energy: -28.8 ± 0.7 kcal/mol

Reactant: OCC(F)C(=S)/C=C1\CS1
Product: C=O.F/C=C(S)\C=C1/CS1
Barrier: 40.2 ± 0.7 kcal/mol
Reaction energy: 26.7 ± 0.7 kcal/mol

Reactant: OCC(F)C(=S)/C=C1\CS1
Product: OCC(F)/C(S)=C/C1=CS1
Barrier: 42.3 ± 0.7 kcal/mol
Reaction energy: 27.9 ± 0.7 kcal/mol

Reactant: OCC(F)C(=S)/C=C1\CS1
Product: OC/C(F)=C(S)/C=C1\CS1
Barrier: 58.5 ± 0.7 kcal/mol
Reaction energy: 5.8 ± 0.7 kcal/mol

Reactant: OCC(F)C(=S)/C=C1\CS1
Product: F.O/C=C/C(=S)/C=C1\CS1
Barrier: 64.7 ± 0.7 kcal/mol
Reaction energy: 5.8 ± 0.7 kcal/mol


Reactant: CC#CC1NCSC=C1O
Product: C=N.CC#C/C=C(/O)C=S
Barrier: 46.5 ± 0.7 kcal/mol
Reaction energy: 22.4 ± 0.7 kcal/mol

Reactant: CC#CC1NCSC=C1O
Product: C=N[C@H](C#CC)[C@@H](O)C=S
Barrier: 60.5 ± 0.7 kcal/mol
Reaction energy: 16.3 ± 0.7 kcal/mol

Reactant: CC#CC1NCSC=C1O
Product: C#CC.OC1=CSCN=C1
Barrier: 77.1 ± 0.7 kcal/mol
Reaction energy: 18.2 ± 0.7 kcal/mol

Reactant: CC#CC1NCSC=C1O
Product: C/C=C1\C2C(O)=CSCN12
Barrier: 90.9 ± 0.7 kcal/mol
Reaction energy: 4.5 ± 0.7 kcal/mol


Reactant: C/C(=N\C=N/S)PN
Product: C/C(N/C=N\S)=P\N
Barrier: 46.2 ± 0.6 kcal/mol
Reaction energy: 2.7 ± 0.6 kcal/mol

Reactant: C/C(=N\C=N/S)PN
Product: CC(/N=C\N[S-])=[PH]=[NH2+]
Barrier: 47.8 ± 0.6 kcal/mol
Reaction energy: 4.3 ± 0.6 kcal/mol


Reactant: C=C1CC1(F)[SiH3]
Product: C=C(F)C(=C)[SiH3]
Barrier: 56.2 ± 0.4 kcal/mol
Reaction energy: -26.6 ± 0.4 kcal/mol

Reactant: C=C1CC1(F)[SiH3]
Product: C[C@]12C[C@]1(F)[SiH2]2
Barrier: 57.6 ± 0.4 kcal/mol
Reaction energy: 0.8 ± 0.4 kcal/mol

Reactant: C=C1CC1(F)[SiH3]
Product: C=C1C=C1[SiH3].F
Barrier: 65.7 ± 0.4 kcal/mol
Reaction energy: 19.9 ± 0.4 kcal/mol

Reactant: C=C1CC1(F)[SiH3]
Product: C=C/C=C(/F)[SiH3]
Barrier: 71.5 ± 0.4 kcal/mol
Reaction energy: -22.8 ± 0.4 kcal/mol

Reactant: C=C1CC1(F)[SiH3]
Product: C=C1CC1=[SiH2].F
Barrier: 73.7 ± 0.5 kcal/mol
Reaction energy: 27.8 ± 0.4 kcal/mol


Reactant: C=CC(C)(N)/C(=C/C)NN
Product: C=CC(C)(N)/C(CC)=[NH+]/[NH-]
Barrier: 46.7 ± 0.7 kcal/mol
Reaction energy: 7.1 ± 0.7 kcal/mol

Reactant: C=CC(C)(N)/C(=C/C)NN
Product: C/C=C1\N(N)CCC1(C)N
Barrier: 67.3 ± 0.7 kcal/mol
Reaction energy: -18.2 ± 0.7 kcal/mol

Reactant: C=CC(C)(N)/C(=C/C)NN
Product: C/C=C(\C)N.CC#CNN
Barrier: 72.3 ± 0.7 kcal/mol
Reaction energy: 33.6 ± 0.7 kcal/mol

Reactant: C=CC(C)(N)/C(=C/C)NN
Product: C/C=C1\N(N)[C@H](C)[C@]1(C)N
Barrier: 80.6 ± 0.7 kcal/mol
Reaction energy: -3.4 ± 0.7 kcal/mol


Reactant: CN1CC2(CON2)CO1
Product: C=O.CN1CC(=N)CO1
Barrier: 37.2 ± 2.1 kcal/mol
Reaction energy: -28.8 ± 0.6 kcal/mol

Reactant: CN1CC2(CON2)CO1
Product: C=NCC1(CO)CON1
Barrier: 56.8 ± 0.6 kcal/mol
Reaction energy: -26.9 ± 0.6 kcal/mol


Reactant: CC#CC#CC#CO
Product: C=C=C=C=CC#CO
Barrier: 83.6 ± 0.4 kcal/mol
Reaction energy: 14.4 ± 0.3 kcal/mol


Reactant: C=CC(S)=C=C(N)CS
Product: C=CC([S-])=C=C([NH3+])CS
Barrier: 31.1 ± 0.6 kcal/mol
Reaction energy: 26.4 ± 0.6 kcal/mol

Reactant: C=CC(S)=C=C(N)CS
Product: C=CC(=S)/C=C(/N)CS
Barrier: 38.6 ± 0.6 kcal/mol
Reaction energy: -21.6 ± 0.6 kcal/mol

Reactant: C=CC(S)=C=C(N)CS
Product: C=CC#CC(=N)CS.S
Barrier: 42.3 ± 0.6 kcal/mol
Reaction energy: 18.8 ± 0.6 kcal/mol

Reactant: C=CC(S)=C=C(N)CS
Product: C=CC(S)C#CN.C=S
Barrier: 53.0 ± 0.6 kcal/mol
Reaction energy: 39.6 ± 0.6 kcal/mol

Reactant: C=CC(S)=C=C(N)CS
Product: C=C/C(S)=C\C(N)=C\S
Barrier: 55.1 ± 0.6 kcal/mol
Reaction energy: -16.5 ± 0.6 kcal/mol

Reactant: C=CC(S)=C=C(N)CS
Product: N/C(CS)=C1\CCC1=S
Barrier: 61.2 ± 2.1 kcal/mol
Reaction energy: -21.4 ± 0.6 kcal/mol

Reactant: C=CC(S)=C=C(N)CS
Product: C=CC(S)C1=C(N)CS1
Barrier: 64.5 ± 0.7 kcal/mol
Reaction energy: -8.5 ± 0.6 kcal/mol


Reactant: COC[NH+]1CC1
Product: C[OH+]CN1CC1
Barrier: 36.6 ± 0.4 kcal/mol
Reaction energy: 27.4 ± 0.4 kcal/mol

Reactant: COC[NH+]1CC1
Product: CC[NH+](C)C=O
Barrier: 108.8 ± 0.4 kcal/mol
Reaction energy: -22.1 ± 0.4 kcal/mol


Reactant: BSCN1CO1.O=CCC(F)=S
Product: FC(=S)CCOBSCN1CO1
Barrier: 14.7 ± 0.8 kcal/mol
Reaction energy: -52.5 ± 0.8 kcal/mol

Reactant: BSCN1CO1.O=CCC(F)=S
Product: BS/C=N/COC(F)(S)CC=O
Barrier: 31.8 ± 0.8 kcal/mol
Reaction energy: -60.3 ± 0.8 kcal/mol


Reactant: CC/C(F)=C(\O)N=N
Product: CCC1(F)NN=C1O
Barrier: 44.0 ± 0.6 kcal/mol
Reaction energy: 1.3 ± 0.6 kcal/mol

Reactant: CC/C(F)=C(\O)N=N
Product: C.C=C(F)C(=O)N=N
Barrier: 78.7 ± 0.6 kcal/mol
Reaction energy: 17.2 ± 0.6 kcal/mol

Reactant: CC/C(F)=C(\O)N=N
Product: CC=C=C(O)N=N.F
Barrier: 81.2 ± 0.6 kcal/mol
Reaction energy: 26.2 ± 0.6 kcal/mol

Reactant: CC/C(F)=C(\O)N=N
Product: C/C=C(F)\C(O)=N\N
Barrier: 81.2 ± 0.6 kcal/mol
Reaction energy: -6.6 ± 0.6 kcal/mol


Reactant: O[C@H]1O[C@@H]1NCCl
Product: C=N[C@H]1O[C@@H]1O.Cl
Barrier: 28.0 ± 0.5 kcal/mol
Reaction energy: 16.2 ± 0.5 kcal/mol

Reactant: O[C@H]1O[C@@H]1NCCl
Product: OC(O)/C=N/CCl
Barrier: 28.0 ± 0.5 kcal/mol
Reaction energy: -12.5 ± 0.5 kcal/mol

Reactant: O[C@H]1O[C@@H]1NCCl
Product: O=CC(O)NCCl
Barrier: 38.7 ± 0.5 kcal/mol
Reaction energy: -17.4 ± 0.5 kcal/mol